Calculated relative energies of isomers, kcal/mol (electronic energies, gas phase; best shapes found; from a machine-learned potential, ±0.6 kcal/mol)

CC(=O)O/C(=C\O)NN  0.0
CC1(O)NN/C(=C/O)O1  1.9
C[C@@]1(O)O/C(=N/N)[C@H]1O  7.8
C[C@@]1(O)O[C@@]1(C=O)NN  17.9

---

C/C(Br)=C\C=C(/C)C(C)F  0.0
C=C(/C=C/[C@@H](C)Br)[C@@H](C)F  1.4
C[C@@H](F)C1=C[C@@H]([C@@H](C)Br)C1  10.2
C/C(=C\[C@@H]1C[C@H]1Br)[C@@H](C)F  13.7

---

CSC/C=N/C(S)=N\CO  0.0
CSCCN1OCNC1=S  13.2
CSCCN1OCN=C1S  24.8
CSCC[NH+]1OCN=C1[S-]  33.6

---

C/N=C(\C=C=O)C[SiH3]  0.0
C/N=C1/C[SiH2]/C1=C\O  4.2
CNC(=C=C=O)C[SiH3]  5.2
C=NC(=C=CO)C[SiH3]  29.4
C/N=C(\C#CO)C[SiH3]  32.8
CN/C(C#CO)=C\[SiH3]  36.9

---

C=C1C(=O)CCC1CC  0.0
C=CC1CCC(=O)CC1  0.5
C=C1[C@H]2CC[C@]1(O)CC2  6.5
C#CC1(O)CCCCC1  25.3

---

CCC(N)(F)C(C)=O  0.0
C=C(O)C(N)(F)CC  9.3
CC[C@@]1(F)N[C@]1(C)O  23.6